Addition, calculated reaction energy and barrier (gas phase, electronic energies; relative to separate molecules; machine-learned potential)

reaction energy, barrier in kcal/mol
C[SiH](Br)C#N.O=C=C1OCP1 | C[SiH](Br)C(=N)P1COC1=C=O | -2.8 ± 0.8 | 43.2 ± 0.8
Cc1cnco1.NC1=CPCC1 | C[C@@H]1OC=N[C@H]1[C@@]1(N)C=PCC1 | -8.5 ± 0.8 | 36.1 ± 2.2
C/C(S)=C\C#N.CSC(C)[SiH3] | CS[C@@H](C)[SiH2]N=C=C[C@@H](C)S | -18.6 ± 0.8 | 45.5 ± 0.8
CC(C)C#CBr.O=C1[C@@H](F)[C@@H]1Cl | CC(C)=C=C(Br)O[C@H]1[C@@H](F)[C@@H]1Cl | -30.1 ± 0.8 | 29.8 ± 0.8
C=CC=C=C=N.N=C=C1NC1=O | CC(C=C=C=N)C(=N)C1=NC1=O | -43.8 ± 0.8 | 20.2 ± 0.9
ClC#CC1=CS1.ClCN=C1CC1 | ClC#CC1(N(CCl)C2=CC2)CS1 | -33.9 ± 0.8 | 39.5 ± 2.2